Calculated relative energies of isomers, kcal/mol (gas phase, electronic energies; best shapes found)

ON1CSC(S)C1  0.0
CN1CSC(S)O1  7.7 ± 0.5
CN(O)CSC=S  10.9 ± 0.5
CN(CS)OC=S  12.3 ± 0.5
C[N+]1(O)CSC1[S-]  24.6 ± 0.5

---

CC(=O)C(=S)C#N  0.0
CC(=C=O)C#[N+][S-]  24.8 ± 2.1
CC(=O)C#CN=S  55.5 ± 2.1
O=C1CC1=C=NS  60.5 ± 2.1
C=C(O)C#CN=S  63.5 ± 2.1

---

OCC1=NCC1Br  0.0
CC1=[N+]([O-])CC1Br  23.6 ± 0.5
C=C1C(Br)CN1O  33.6 ± 0.5

---

CC([SiH3])c1cnc(S)o1  0.0
CC([SiH3])/C(O)=C/N=C=S  4.6 ± 0.6
CC([SiH3])C(=O)/C=N\C=S  20.2 ± 0.7
C[C@@H]([SiH3])C(=O)[C@H]1N=C1S  33.1 ± 0.6
O[C@@]1(/C=N\C=S)C[C@H]1[SiH3]  33.5 ± 0.7
C[C@@H]1[SiH2][C@]1(O)/C=N\C=S  39.2 ± 0.7

---

C=C1CN=C(N)O1  0.0
C=C1CNC(=N)O1  3.1 ± 0.5
CC(=O)CN=C=N  7.4 ± 0.5
C=C(O)CNC#N  15.6 ± 0.5
C=C(O)CN=C=N  19.2 ± 0.5
C=C(CN)OC#N  29.6 ± 0.5

---

O=C1CC=CON1  0.0
O=C1C=CCON1  0.3 ± 0.5
C=CCON=C=O  24.4 ± 0.5
C=CCC(=O)N=O  30.2 ± 2.1
O=C1C2CON1C2  32.2 ± 0.5

---

CC[C@]1(C)NCCC[C@@H]1C  0.0
CC/C=C(\C)C(C)(N)CC  13.0 ± 0.7
C/C=C(\C)C(C)(N)CCC  14.1 ± 0.7
C=C(CC)C(C)(N)CCC  14.1 ± 0.7
CCC[C@@]1(C)N[C@@]1(C)CC  21.3 ± 0.7
CCC/C(C)=[NH+]\[C-](C)CC  48.1 ± 0.8

---

C=CC(=S)C(C)=O  0.0
C=C=C(S)C(C)=O  10.7 ± 0.5
C#C/C(S)=C(/C)O  20.3 ± 0.5
C=C1S/C1=C(/C)O  22.7 ± 0.5
CC(=O)C1=C(C)S1  24.1 ± 0.5
C=C=C1SC1(C)O  30.3 ± 0.5
C=C1C(=S)C1(C)O  40.9 ± 0.5

---

C=C[C@@H]1N=CC[C@@H](C)N1O  0.0
C=CC1N=CCC(C)[NH+]1[O-]  16.8 ± 0.7
C/C=C\N=C/CC(C)N=O  18.9 ± 0.7
C/C=C/N=C\CC(C)N=O  19.1 ± 0.7

---

NCO[C@@H]1SC[C@@H]2CC[C@H]21  0.0
NCOC[C@@]12CC[C@@H]1CS2  4.3 ± 0.7
NCO/C=C1\CCC1CS  5.8 ± 0.7